Calculated relative energies of isomers, kcal/mol (electronic energies, gas phase; best shapes found; machine-learned potential, ±0.6 kcal/mol)

isomer,energy
CC(Cl)N=[N+]=[N-],0
C/C(Cl)=N/N=N,11
C/C=N/N=N\Cl,26

isomer,energy
CCP(C)NC(=O)C(N)CN,0
CP(C)CNC(=O)C(N)CN,8
CP(C)CN/C(O)=C(\N)CN,37